Calculated reactions, lowest barriers found (gas phase, electronic energies; products apart; closed-shell steps only; ±0.8 kcal/mol)

product, reaction energy, barrier (kcal/mol)

Reactions of COC(=O)C(C#N)CNC(C)=O
CO/C(O)=C(\C#N)CNC(C)=O	10.8	71.5  ([1,3] hydrogen shift)
C.COC(=O)C(C#N)CN=C=O	18.7	88.3  (loss of methane)